Loss of hydrogen cyanide: 8 computed examples (gas phase, electronic energies; products apart; closed-shell steps only; from a machine-learned potential, ±0.6 kcal/mol)

barrier, reaction energy in kcal/mol
C=NC(=O)C(=S)CC(C)NC → C#N.CNC(C)CC(S)=C=O: 47.6, 15.5
C=NC(C)/C(=C/N)NC → C#N.C/C=C(\CN)NC: 48.0, 4.9
C=NOCC(F)N=C=O → C#N.OC1=NC(F)CO1: 49.2, -27.6
C=NOCC(F)N=C=O → C#N.O=C=NC(F)CO: 57.0, -26.4
C/N=C(\C)CC#N → C#N.C=NC(=C)C: 88.1, 29.9
C=N[C@H](O)C(=S)[C@H](O)F → C#N.O/C=C(\S)C(O)F: 62.2, 5.2
C=NC(F)([SiH2]N)/C(C)=N/O → C#N.C/C(NO)=C(\F)[SiH2]N: 56.3, 19.2
CC=C=C(C#N)C(C)=N → C#N.C=CC#CC(C)=N: 75.4, 30.4